Calculated reaction energies (gas phase, electronic energies; products apart; machine-learned potential, ±0.6 kcal/mol)

Start: NC1=C(F)CN2OC12
* NC1=C(F)CNC1=O, reaction energy -74 kcal/mol
* NC1=C(F)C[N+]([O-])=C1, reaction energy -10 kcal/mol  (ring opening)
* N[C@]1(C=O)N2C[C@@]21F, reaction energy -5 kcal/mol
* N=C/C(F)=C(/N)C=O, reaction energy -46 kcal/mol
* NC1=C(F)C=NC1O, reaction energy -49 kcal/mol

Start: CCC#C[C@H](C)[C@@H](N)O
* CCC#CC(C)C=O.N, reaction energy +13 kcal/mol  (loss of ammonia)
* CC=C=CCC.N=CO, reaction energy +14 kcal/mol
* CCC#CC(C)C=N.O, reaction energy +16 kcal/mol  (loss of water)
* CCC#C/C(C)=C/N.O, reaction energy +12 kcal/mol  (loss of water)
* CCC#C/C(C)=C\O.N, reaction energy +13 kcal/mol  (loss of ammonia)
* CCC#CCC.NC=O, reaction energy +2 kcal/mol
* CC/C=C1/O[C@H](N)[C@H]1C, reaction energy -7 kcal/mol